Isomers, calculated energies in kJ/mol (gas phase, no zero-point energy; best shapes found)

| isomer | energy |
|---|---|
| NC#CC#CCN | 0 |
| N=CC=C=C1CN1 | 24 ± 2 |
| NC=C=C=C1CN1 | 72 ± 2 |
| NC=C=C1C2CN12 | 105 ± 2 |
| C=[NH+][C-]=C=C=CN | 162 ± 2 |

| isomer | energy |
|---|---|
| O=NOc1cc(C(=O)O)[nH]n1 | 0 |
| O=C(O)c1cc([N+](=O)[O-])n[nH]1 | 11 ± 3 |
| O=[N+]=c1cc(C(=O)O)[nH]n1[O-] | 168 ± 3 |

| isomer | energy |
|---|---|
| NC(=O)c1ccn[nH]1 | 0 |
| N=C(O)c1ccn[nH]1 | 52 ± 2 |
| NC(=O)C1C=CN=N1 | 126 ± 2 |

| isomer | energy |
|---|---|
| CB1OC=C(C)C=C1O | 0 |
| CB1OC=C(C)CC1=O | 49 ± 3 |
| C[BH-]1[O+]=CC(C)=CC1=O | 196 ± 3 |
| C=C1C=[O+][B-](C)=C(O)C1 | 235 ± 9 |
| C=C1CC(=[OH+])[B-]2(C)OC12 | 246 ± 3 |

| isomer | energy |
|---|---|
| C[Si](C)(C)c1cc(CC(=O)O)n[nH]1 | 0 |
| C[Si](C)(C)c1cc(CC(=O)O)[nH]n1 | 4 ± 4 |
| C[Si](C)(C)C1C=C(CC(=O)O)N=N1 | 94 ± 4 |

| isomer | energy |
|---|---|
| CN1COCC1(N)N | 0 |
| CNCOCC(=N)N | 6 ± 2 |
| CNC1OCC1(N)N | 48 ± 2 |
| CNCOC=C(N)N | 51 ± 2 |

| isomer | energy |
|---|---|
| C=C/C=C(/C)C#CC(=C)C | 0 |
| C=C(C)C#CC1(C)C=CC1 | 67 ± 2 |
| CC1=C=C2[C@H]3[C@@H](C1)C[C@@]23C | 187 ± 2 |

| isomer | energy |
|---|---|
| C=C(CC)c1cc(Cl)n[nH]1 | 0 |
| Clc1cc(C2CCC2)[nH]n1 | 31 ± 3 |
| ClC1=CC(C2CCC2)N=N1 | 149 ± 3 |

| isomer | energy |
|---|---|
| COC1=C(SC)BC(C)C1 | 0 |
| COC1=C(SC)BCCC1 | 1 ± 3 |
| B/C(SC)=C(\C=C\C)OC | 125 ± 3 |
| C[OH+]C1=CC(C)[BH-]=C1SC | 297 ± 3 |

| isomer | energy |
|---|---|
| COc1cc[nH]n1 | 0 |
| COc1ccn[nH]1 | 11 ± 2 |
| COC1=CCN=N1 | 110 ± 2 |
| COC1=N[NH2+][C-]=C1 | 265 ± 2 |